C=CC[SiH2]Cl with 6 partners: lowest computed barriers found (gas phase, no zero-point energy; reactants and products apart; machine-learned potential, ±2 kJ/mol)

| partner | products | barrier (kJ/mol) | reaction energy (kJ/mol) |
|---|---|---|---|
| furan | Cl[SiH2]C[C@@H]1C[C@@H]2C=C[C@H]1O2 | 106 | -50 |
| methylborane | C=CCBC.[SiH3]Cl | 72 | -3 |
| hydrogen cyanide | C=CC/C=N\[SiH2]Cl | 104 | -67 |
| ethanol | C=CC[SiH](Cl)OCC.[H][H] | 142 | -98 |
| hydrogen chloride | C=CC.Cl[SiH2]Cl | 99 | -94 |
| silane | C=CC[SiH3].[SiH3]Cl | 200 | 11 |